Calculated start, saddle point and product (electronic energies, gas phase; ±3 kJ/mol)

ON[C@@H](F)C1=C(O)C[C@@H]1O → F.O=C1CC(O)/C1=C\NO (loss of hydrogen fluoride)

18
reactant, positions in Å
O 2.801 2.027 -0.383
N 1.462 1.541 -0.474
C 1.332 0.368 0.310
F 1.547 0.630 1.687
C -0.040 -0.176 0.204
C -0.999 -0.413 1.115
O -1.138 -0.224 2.429
C -1.997 -0.981 0.150
C -0.896 -0.672 -0.928
O -0.336 -1.792 -1.583
H 3.076 2.061 -1.303
H 0.881 2.273 -0.079
H 2.113 -0.331 0.018
H -0.310 0.146 2.757
H -2.936 -0.437 0.054
H -2.182 -2.047 0.260
H -1.193 0.090 -1.651
H -0.887 -2.010 -2.337

18
transition state, 83 kJ/mol above the reactant
O 2.996 1.710 -0.461
N 1.705 1.222 -0.540
C 1.295 0.314 0.308
F 1.007 1.021 2.197
C -0.021 -0.223 0.171
C -0.905 -0.581 1.149
O -0.889 -0.412 2.426
C -1.993 -0.986 0.190
C -1.035 -0.421 -0.922
O -0.607 -1.314 -1.931
H 3.466 1.289 -1.190
H 1.062 1.839 -1.010
H 2.075 -0.180 0.862
H -0.037 0.213 2.543
H -2.948 -0.478 0.315
H -2.138 -2.060 0.095
H -1.433 0.493 -1.370
H -1.305 -1.389 -2.586

18
product, -36 kJ/mol relative to the reactant
O 2.897 1.634 -0.949
N 1.809 0.757 -1.034
C 1.174 0.481 0.125
F 1.447 0.120 3.199
C -0.112 0.061 0.172
C -0.945 -0.508 1.217
O -0.848 -0.685 2.419
C -2.066 -0.807 0.221
C -1.196 -0.099 -0.863
O -0.779 -0.874 -1.973
H 3.656 1.087 -1.168
H 1.259 0.917 -1.864
H 1.777 0.540 1.022
H 0.574 -0.201 3.010
H -3.034 -0.367 0.452
H -2.171 -1.874 0.029
H -1.626 0.848 -1.200
H -1.522 -0.973 -2.572

Changing bonds at start, saddle and product (Å; atoms numbered as listed): C3–F4 1.42, 2.04, 3.11; O7–H14 0.96, 1.06, 1.61; F4–H14 2.20, 1.37, 0.95